Computed activation energies (gas phase, no zero-point energy; relative to separate molecules; closed-shell steps only)

{"reactant": "C=C1[C@H](C)C(=O)[C@H]2C[C@@H]12", "reactions_ev": [{"product": "C=C1C(C)=CC(=O)C1C", "barrier": 2.67, "error": 0.09}]}


{"reactant": "CC#CC1NB1C", "reactions_ev": [{"product": "C=BNC=C=CC", "barrier": 2.25, "error": 0.02}, {"product": "CBC(=N)C#CC", "barrier": 2.25, "error": 0.02}, {"product": "C=C=C=CB(C)N", "barrier": 2.36, "error": 0.02}, {"product": "C=BNCC#CC", "barrier": 2.88, "error": 0.02}, {"product": "CB=NC=C=CC", "barrier": 2.94, "error": 0.02}, {"product": "C#CC.CB1C=N1", "barrier": 3.93, "error": 0.02}]}


{"reactant": "CC12CN1CPS2", "reactions_ev": [{"product": "[CH2-][N+]1=C(C)SPC1", "barrier": 1.75, "error": 0.02, "type": "ring opening"}, {"product": "C=C1CN1CPS", "barrier": 2.4, "error": 0.02}, {"product": "CC1(S)CN1C=P", "barrier": 3.0, "error": 0.09}]}


{"reactant": "C=CCNC.NNC(N)PO", "reactions_ev": [{"product": "CNC[C@H](C)N[C@H](NN)PO", "barrier": 2.38, "error": 0.03, "type": "addition"}]}


{"reactant": "C=COC/C(=C/Cl)NC", "reactions_ev": [{"product": "C=C(NC)C(Cl)CC=O", "barrier": 1.43, "error": 0.03, "type": "[3,3] sigmatropic shift"}, {"product": "C/N=C1/CO[C@H](C)[C@@H]1Cl", "barrier": 2.39, "error": 0.03}]}


{"reactant": "CN(O)C#CC1(ON)CCC1", "reactions_ev": [{"product": "CN(O)C=C=C1CCC1.N=O", "barrier": 1.97, "error": 0.03}]}


{"reactant": "CC[C@H]1[C@@H](O)C[C@H]1[SiH3]", "reactions_ev": [{"product": "CCCC([SiH3])CC=O", "barrier": 2.79, "error": 0.09}, {"product": "CC[C@H]1C=C[C@H]1[SiH3].O", "barrier": 3.19, "error": 0.02, "type": "loss of water"}, {"product": "CC[C@@H](C=O)[C@@H](C)[SiH3]", "barrier": 3.28, "error": 0.02}, {"product": "CC[C@@H]1CC[C@@H]1O[SiH3]", "barrier": 3.41, "error": 0.03}]}


{"reactant": "CC1(N)CNSS1", "reactions_ev": [{"product": "CC(=N)CNSS", "barrier": 1.45, "error": 0.02}, {"product": "CC1=CNSS1.N", "barrier": 2.91, "error": 0.02, "type": "loss of ammonia"}, {"product": "C=C1CNSS1.N", "barrier": 3.4, "error": 0.02, "type": "loss of ammonia"}]}


{"reactant": "CC(=O)C(=O)C(C)(C=N)C=O", "reactions_ev": [{"product": "C=C1O[C@H](O)[C@@](C)(C=N)C1=O", "barrier": 2.17, "error": 0.04}, {"product": "C=C1O[C@H](O)[C@](C)(C=N)C1=O", "barrier": 2.54, "error": 0.03}, {"product": "CC(=O)C(=O)C1(C)CN1.[C-]#[O+]", "barrier": 3.27, "error": 0.09, "type": "loss of carbon monoxide"}, {"product": "CC(=O)C(=O)[C@]1(C)C=N[C@H]1O", "barrier": 3.54, "error": 0.04}, {"product": "C.CC1(C=O)C=NC(=O)C1=O", "barrier": 3.88, "error": 0.03, "type": "loss of methane"}, {"product": "C#N.CC(=O)C(=O)C(C)C=O", "barrier": 4.0, "error": 0.04, "type": "loss of hydrogen cyanide"}]}


{"reactant": "CO[C@]1(C=O)S[C@]1(O)OC", "reactions_ev": [{"product": "COC(=O)C(S)(C=O)OC", "barrier": 0.58, "error": 0.03}, {"product": "CO.COC1(C=O)SC1=O", "barrier": 1.91, "error": 0.03, "type": "loss of methanol"}]}


{"reactant": "COC1CCCCO1", "reactions_ev": [{"product": "CO/C=C\\CCCO", "barrier": 3.36, "error": 0.01}, {"product": "C=CCCC(O)OC", "barrier": 3.6, "error": 0.02}, {"product": "COCCCCC=O", "barrier": 3.68, "error": 0.01}]}


{"reactant": "C[C@H]1OC[C@](C)(Br)C(=N)SS1", "reactions_ev": [{"product": "CC(=S)OCC(C)(Br)C(N)=S", "barrier": 1.98, "error": 0.03}, {"product": "Br.C=C1COC(C)SSC1=N", "barrier": 2.16, "error": 0.09, "type": "loss of hydrogen bromide"}, {"product": "Br.CC1=COC(C)SSC1=N", "barrier": 2.26, "error": 0.09, "type": "loss of hydrogen bromide"}, {"product": "C[C@@H](OC[C@](C)(Br)C#N)SS", "barrier": 2.37, "error": 0.03}, {"product": "C[C@@H](OC[C@H](C)Br)SSC#N", "barrier": 4.4, "error": 0.03}]}